[4+2] cycloaddition, calculated barrier and reaction energy (gas phase, electronic energies; relative to separate molecules; closed-shell steps only; from a machine-learned potential, ±4 kJ/mol)

(barrier, reaction energy; kJ/mol)
NBC/C=C\S.S=C1CCC=N1 | NBC[C@@H]1[C@H]2CCC(=N2)S[C@@H]1S | 144 | +65
C=C=C=CCO.CCC(Cl)C#N | CC[C@@H](Cl)C1=N[C@@H](CO)C#CC1 | 143 | +5
CC1=CN=NC1.O=C=C=CNO | C[C@@]12C=NN(C1)[C@@H](NO)C2=C=O | 66 | -92
C#C/C=C(/N)F.N#C/C(F)=C\O | NC1(F)C=C=CC(/C(F)=C\O)=N1 | 136 | -29
CC1=CN=NC1.O=C=C=CNO | C[C@@]12C=NN(C1)[C@H](NO)C2=C=O | 84 | -87
C=C(S)C(=O)O.S=C1CC(Br)=N1 | OC1=C(S)CN2C(=S)CC2(Br)O1 | 77 | -101
C/N=C1\CN=N1.CCCC=N | CCCC1NN2CC(=N2)N1C | 236 | +211